Calculated start, saddle point and product (electronic energies, gas phase; ±5 kJ/mol)

CN(CCF)N=O → C/N=C/CF.N=O

Start (Å)
C -0.840 -0.119 -0.656
N 0.306 0.675 -0.276
C 1.629 0.114 -0.084
N 0.075 1.954 -0.004
O 1.058 2.569 0.387
C -1.357 -0.919 0.523
F -2.396 -1.723 0.093
H -1.608 0.566 -1.008
H -0.566 -0.790 -1.468
H 1.917 0.159 0.966
H 1.610 -0.916 -0.424
H 2.356 0.687 -0.655
H -1.731 -0.256 1.302
H -0.581 -1.564 0.938

Saddle point (Å), 243 kJ/mol above the start
C -0.408 -0.432 -0.100
N 0.561 0.157 0.624
C 1.867 0.191 0.009
N -0.383 1.805 -0.508
O 0.323 2.200 -1.342
C -1.629 -0.833 0.682
F -2.688 -1.066 -0.179
H -0.960 0.620 -0.784
H -0.145 -1.079 -0.944
H 2.619 -0.063 0.753
H 1.964 -0.482 -0.849
H 2.091 1.208 -0.340
H -1.902 -0.039 1.374
H -1.439 -1.752 1.237

Product (Å), +116 kJ/mol from the start
C -0.046 -0.717 0.262
N 0.769 0.073 0.825
C 2.005 0.359 0.122
N -1.296 2.003 -1.609
O -0.310 1.483 -2.084
C -1.348 -1.039 0.917
F -2.380 -0.599 0.082
H -1.745 1.315 -0.959
H 0.144 -1.165 -0.718
H 2.841 0.092 0.766
H 2.090 -0.169 -0.832
H 2.059 1.431 -0.055
H -1.429 -0.519 1.867
H -1.483 -2.111 1.050

Bond lengths, start to saddle to product (Å; atoms in order): C1–H8 1.09, 1.37, 2.92; N2–N4 1.33, 2.21, 3.73; N4–H8 2.40, 1.35, 1.05